[R]CC(=O)F with isoprene ([4+2] cycloaddition): calculated barriers against R (gas phase, no zero-point energy; relative to separate molecules; lowest routes found; machine-learned potential, ±0.04 eV)

R = difluoromethyl: C=CC(=C)C.O=C(F)CC(F)F → CC1=CCOC(F)(CC(F)F)C1

R,barrier / eV,reaction energy / eV
fluoro,1.14,-0.87
chloro,1.16,-0.89
difluoromethyl,1.30,-0.80
oxiranyl,1.37,-0.73
cyclobutyl,1.51,-0.67